Lowest calculated barriers found (electronic energies, gas phase; products apart; closed-shell steps only)

From C/C=C1/PCCC1=C=S
- C=CC1=C(C=S)CCP1: reaction energy -6.3 ± 0.6 kcal/mol, activation energy 29.3 ± 0.6 kcal/mol  ([1,5] hydrogen shift)

From C=C(CN)/C(N)=C/OCC
- C=C.C=C(CN)C(N)C=O: reaction energy +16.8 ± 0.7 kcal/mol, activation energy 50.1 ± 0.8 kcal/mol  (loss of ethylene)

From C=N[C@H]1CNNP[C@@]1(C)S
- C=N[C@H]1C[NH2+]N[P-][C@@]1(C)S: reaction energy +43.0 ± 0.7 kcal/mol, activation energy 52.5 ± 0.7 kcal/mol  (hydrogen shift)
- C=NCCNN/P=C(/C)S: reaction energy +16.5 ± 0.7 kcal/mol, activation energy 96.7 ± 0.7 kcal/mol

From C[C@H](Cl)[Si@@H](C)ON
- CC[Si](C)(Cl)ON: reaction energy -42.1 ± 0.5 kcal/mol, activation energy 52.0 ± 0.5 kcal/mol
- C[C@H](Cl)O[Si@@H](C)N: reaction energy -60.3 ± 0.5 kcal/mol, activation energy 52.0 ± 2.1 kcal/mol
- C=C[SiH](C)ON.Cl: reaction energy +19.8 ± 0.5 kcal/mol, activation energy 54.0 ± 0.5 kcal/mol  (loss of hydrogen chloride)
- CO[Si@@H](N)[C@H](C)Cl: reaction energy -49.3 ± 0.5 kcal/mol, activation energy 55.7 ± 0.5 kcal/mol
- CC(C)[SiH](Cl)ON: reaction energy -28.7 ± 0.5 kcal/mol, activation energy 58.0 ± 0.5 kcal/mol
- CC(Cl)[Si-](C)[OH+]N: reaction energy +56.5 ± 0.5 kcal/mol, activation energy 82.3 ± 0.5 kcal/mol  ([1,2] hydrogen shift)

From N=C1CC1(F)C(=C=S)CS
- N#CC/C(F)=C(\C=S)CS: reaction energy -45.0 ± 0.7 kcal/mol, activation energy 35.7 ± 0.7 kcal/mol
- N=CC/C(F)=C1/CSC1=S: reaction energy -41.9 ± 0.7 kcal/mol, activation energy 44.8 ± 0.7 kcal/mol
- N=C1C[C@]1(F)[C@@H](C#[S+])C[S-]: reaction energy +40.4 ± 2.1 kcal/mol, activation energy 48.5 ± 0.7 kcal/mol  ([1,3] hydrogen shift)
- N[C@]12C[C@@]1(F)C(=C=S)CS2: reaction energy -24.8 ± 0.7 kcal/mol, activation energy 52.1 ± 0.7 kcal/mol
- N=C1C[C@]1(F)[C@H]1CSC1=S: reaction energy -16.5 ± 0.7 kcal/mol, activation energy 52.9 ± 0.7 kcal/mol

From NC(Cl)OC1=CCC=C1
- Cl.N=COC1=CCC=C1: reaction energy +12.1 ± 0.7 kcal/mol, activation energy 26.2 ± 0.7 kcal/mol  (loss of hydrogen chloride)
- NC(Cl)OC1=CC=CC1: reaction energy +2.2 ± 0.6 kcal/mol, activation energy 33.0 ± 0.6 kcal/mol  ([1,5] hydrogen shift)
- N=CCl.O=C1C=CCC1: reaction energy +2.7 ± 0.6 kcal/mol, activation energy 38.7 ± 0.6 kcal/mol
- N=CCl.OC1=CCC=C1: reaction energy +15.3 ± 0.6 kcal/mol, activation energy 53.5 ± 0.6 kcal/mol